Calculated relative energies of isomers, kcal/mol (gas phase, no zero-point energy; best shapes found; from a machine-learned potential, ±0.6 kcal/mol)

C/C=C1/C=C(Cl)CC1 < C/C=C1\C=C(Cl)CC1 < C=CC1=CC(Cl)CC1
0.0, 0.7, 0.9

---

COC(O)CBr < COC(Br)CO < COCC(O)Br
0.0, 2.7, 4.6

---

[NH2+]=C1C=CC(=CCCl)C=C1 < [NH2+]=C1C=CC2(C=C1)CC2Cl < N=C1C=C[C@@]2([CH+]C1)C[C@H]2Cl < NC12C=C[C+](C=C1)CC2Cl
0.0, 10.6, 62.5, 83.2

---

C=N[C@@H]1CCO[C@@H]1C < C=C[C@@H](N=C)[C@@H](C)O < C=CC(CCO)N=C < C=COCC/C=N/C
0.0, 8.3, 11.8, 13.8